Isomers, calculated energies in kcal/mol (electronic energies, gas phase; best shapes found; machine-learned potential, ±0.4 kcal/mol)

isomer,energy
N=CN(N)P[SiH3],0.0
NNP/C=N/[SiH3],1.1
N=NPCN[SiH3],4.8
NN([PH-])/C=[NH+]/[SiH3],6.6
NN1PC1N[SiH3],9.0